Isomers, calculated energies in kcal/mol (gas phase, no zero-point energy; best shapes found; from a machine-learned potential, ±0.6 kcal/mol)

CN(C)/C=N/C=C\O  0.0
CN(C)C/N=C\C=O  16.3
CN(C)/C=N/C1CO1  17.4
C[N+](C)=CN/C=C\[O-]  19.7
CN(C)CN=C=CO  35.3

FC(F)C/N=C\c1ccco1  0.0
C=N/C=C1/OC=CC1C(F)F  14.5
FC(F)/C=N\C=C1/CC=CO1  18.2
FC(F)CN=C=C1C=CCO1  31.7

Cc1nsc(Br)c1Cl  0.0
C=C1NSC(Br)=C1Cl  29.5
C/N=C1/SC(Br)=C1Cl  40.3
C[n+]1[c-]c(Cl)c(Br)s1  50.6
C=C=NS/C(Br)=C/Cl  54.1

CC(=N)NCC(C)=O  0.0
CC(=O)C/N=C(\C)N  4.1
C[C@@H]1C=N[C@](C)(N)O1  6.1
C/C(O)=C\N=C(/C)N  10.5
C=C1CNC(C)(N)O1  11.9
C=C(O)C/N=C(\C)N  13.2